Calculated relative energies of isomers, kJ/mol (gas phase, electronic energies; best shapes found; machine-learned potential, ±2 kJ/mol)

| isomer | energy |
|---|---|
| C=NC/C(=N\C)OC | 0 |
| C=NC/C(=N/C)OC | 11 |
| C=NC(C)(N=C)OC | 20 |
| C=NC1(OC)CN1C | 87 |

| isomer | energy |
|---|---|
| CN/C(C)=N\C(C)P | 0 |
| C/C=N/C(CP)NC | 36 |
| CN[C@H](C)N1P[C@@H]1C | 56 |
| CNCC/N=C(/C)P | 58 |
| C/N=C\CNC(C)P | 83 |
| CN[C@@H]1CN1[C@@H](C)P | 113 |
| [CH2-]/[N+](=C\NC)C(C)P | 210 |
| CNC1[CH-][NH+]1C(C)P | 312 |

| isomer | energy |
|---|---|
| C[C@H]1CNP(C)[C@@H]2C[C@@H]21 | 0 |
| C/P=C/CCC(C)C=N | 53 |
| CP[C@@H]1C[C@@H]1[C@@H](C)C=N | 74 |

| isomer | energy |
|---|---|
| C=C(C)C(C(C)=N)N(C)C | 0 |
| C=C(C)/C(=C(\C)N)N(C)C | 5 |
| C=C(C)C(C(=C)N)N(C)C | 12 |
| C=C1C[C@@](C)(N)[C@H]1N(C)C | 43 |
| C=C(C)C1[C-]([NH3+])CCN1C | 199 |
| [CH-]=C([NH3+])C(C(=C)C)N(C)C | 308 |